Loss of methylamine, calculated reaction energy and barrier (electronic energies, gas phase; products apart; closed-shell steps only; ±3 kJ/mol)

(reaction energy, barrier; kJ/mol)
- CNC(O)CC(C)=C(N)N → CC(CC=O)=C(N)N.CN: 61, 170
- CC[C@@](S)(CN)[C@@H](C)N → CCC(=S)C(C)N.CN: 81, 337
- CN[C@@]1(C)CC[C@H](C(C)=O)O1 → CC(=O)C1CC=C(C)O1.CN: 86, 291
- CC(S)(C#CCl)CN → CC(=S)C#CCl.CN: 90, 309
- CNC(N)N(C)SN → CN.CN(C=N)SN: 49, 235
- C=C(N)C(N)NC → C=C(N)C=N.CN: 74, 215